Calculated reactions, lowest barriers found (electronic energies, gas phase; closed-shell steps only)

Reactions of C=C(C)[C@](F)(Br)[C@@H]1C[C@@H]1C#N
- C=C(C)C(F)(Br)C(=C)CC#N: activation energy 299 ± 9 kJ/mol; reaction energy -26 ± 3 kJ/mol


Reactions of CC[N+](C)(C)Cc1cccs1
- CC[s+]1cccc1CN(C)C: activation energy 289 ± 3 kJ/mol; reaction energy 137 ± 3 kJ/mol  ([1,4] shift of a group)
- CCN(C)Cc1ccc[s+]1C: activation energy 333 ± 3 kJ/mol; reaction energy 145 ± 3 kJ/mol  ([1,4] shift of a group)
- CC[N+](C)(C)CC#CCC=S: activation energy 355 ± 3 kJ/mol; reaction energy 208 ± 3 kJ/mol